Computed activation energies (gas phase, electronic energies; relative to separate molecules; closed-shell steps only)

From CC1=CC1=S.NC1CP1F
* CC1=C([S-])[C@H]1[NH2+][C@@H]1CP1F, Ea = 49 ± 3 kJ/mol  (addition)
* C[C@]1(C=C=S)C[C@@H](N)P1F, Ea = 167 ± 3 kJ/mol


From CC(CBr)N=O.CCCPOC
* CCC[PH]1(OC)ON1C(C)CBr, Ea = -4 ± 4 kJ/mol  ([2+1] cycloaddition)
* CCCP(OC)ONC(C)CBr, Ea = 80 ± 9 kJ/mol  (addition)
* CC(C)N=O.CCCP(Br)OC, Ea = 244 ± 4 kJ/mol


From NNC(Cl)OCF
* Cl.N/N=C\OCF, Ea = 90 ± 2 kJ/mol  (loss of hydrogen chloride)
* Cl.NN[C@H]1O[C@@H]1F, Ea = 228 ± 2 kJ/mol  (loss of hydrogen chloride)
* FCCl.NNC=O, Ea = 252 ± 2 kJ/mol
* C=O.Cl[C-]1N[NH2+]1.F, Ea = 359 ± 2 kJ/mol
* NNC(CF)OCl, Ea = 369 ± 2 kJ/mol


From CN[C@]1(Br)CP(C)[C@@H](S)N=N1
* CNC1=[N+]=NC(S)P(C)C1.[Br-], Ea = 62 ± 4 kJ/mol  (dissociation)
* CN[C@]1(Br)CP(C)[C@@H]([S-])[NH+]=N1, Ea = 132 ± 3 kJ/mol  ([1,3] hydrogen shift)
* C[NH2+]C1(Br)CP(C)C(S)=N[N-]1, Ea = 136 ± 3 kJ/mol  ([1,5] hydrogen shift)
* C/N=C(/Br)CP(C)C(S)N=N, Ea = 210 ± 3 kJ/mol
* C=PC.CN/C(Br)=N\N=C\S, Ea = 218 ± 3 kJ/mol  (retro-[4+2] cycloaddition)


From OC1=C(Cl)[C@]2(F)O[C@@H]2O[SiH2]1
* O=CC1(F)O[SiH2]C(O)=C1Cl, Ea = 106 ± 3 kJ/mol
* O=C1C(Cl)=C(O)[SiH2]OC1F, Ea = 158 ± 3 kJ/mol
* O=C/C(F)=C(/Cl)C1(O)O[SiH2]1, Ea = 185 ± 3 kJ/mol
* OC1=[SiH]OC(O)C(F)=C1Cl, Ea = 240 ± 3 kJ/mol
* O=CO/C(F)=C(/Cl)C(O)=[SiH2], Ea = 270 ± 3 kJ/mol


From CCC1(N)CCOC1
* CCC1([NH3+])[CH-]OCC1, Ea = 310 ± 2 kJ/mol  ([1,3] hydrogen shift)
* C/C=C1\CCOC1.N, Ea = 316 ± 2 kJ/mol  (loss of ammonia)
* C=CC(N)(CC)CO, Ea = 356 ± 2 kJ/mol
* CCOCC(=N)CC, Ea = 393 ± 2 kJ/mol
* NC1(CO)CCCC1, Ea = 414 ± 9 kJ/mol
* CCC(=N)CCOC, Ea = 414 ± 2 kJ/mol
* CC[C@H]1COC[C@H]1N, Ea = 480 ± 2 kJ/mol


From C=C1OC1(C)C.CNP(C)C
* CN(P(C)C)C1(C)OC1(C)C, Ea = 182 ± 3 kJ/mol  (addition)
* C[NH+](C[C-]1OC1(C)C)P(C)C, Ea = 218 ± 3 kJ/mol  (addition)


From CC(=S)c1cocc1Br
* C=C(S)c1cocc1Br, Ea = 236 ± 3 kJ/mol  ([1,3] hydrogen shift)
* C=C1SC12COC=C2Br, Ea = 295 ± 3 kJ/mol
* C=C1S[C@H]2OC=C(Br)[C@@H]12, Ea = 347 ± 3 kJ/mol
* CC(=S)c1[c-][oH+]cc1Br, Ea = 400 ± 3 kJ/mol  ([1,2] hydrogen shift)
* S=C1CC2OCC(Br)=C12, Ea = 452 ± 3 kJ/mol